Computed reactions, easiest found (gas phase, electronic energies; products apart; machine-learned potential)

{"reactant": "C=C(Br)C1CC(CO)=N1", "reactions_kcal_mol": [{"product": "C=C(Br)/C=N/C(=C)CO", "barrier": 32, "reaction_energy": -2, "error": 1, "type": "ring opening"}, {"product": "OCC1=NCC(Br)=CC1", "barrier": 45, "reaction_energy": -27, "error": 2, "type": "[1,3] shift of a group"}, {"product": "Br.C#CC1CC(CO)=N1", "barrier": 67, "reaction_energy": 35, "error": 1, "type": "loss of hydrogen bromide"}]}

* * *

{"reactant": "C/C(=C/CC=O)CS", "reactions_kcal_mol": [{"product": "C/C(=C/S)[C@@H]1C[C@@H]1O", "barrier": 41, "reaction_energy": 15, "error": 1}, {"product": "C=C(C)C(S)CC=O", "barrier": 52, "reaction_energy": 0, "error": 1, "type": "[1,3] shift of a group"}, {"product": "CC1(CCC=O)CS1", "barrier": 53, "reaction_energy": -5, "error": 1}, {"product": "CC1(CS)CC=CO1", "barrier": 62, "reaction_energy": -6, "error": 1}, {"product": "C/C(=C/C=C/O)CS", "barrier": 66, "reaction_energy": 3, "error": 1, "type": "[1,3] hydrogen shift"}, {"product": "C=C/C(C)=C\\S.C=O", "barrier": 67, "reaction_energy": 26, "error": 1, "type": "loss of formaldehyde"}, {"product": "CC1(CS)C=CCO1", "barrier": 67, "reaction_energy": -2, "error": 1}]}